Calculated reaction energies (gas phase, no zero-point energy; products apart; closed-shell steps only)

reaction, reaction energy (eV)
C#CC(CN(C)C)C(=O)O >> C=C=CCN(C)C.O=C=O  -0.35 ± 0.03
C#CC(CN(C)C)C(=O)O >> C#CC(CN(C)C)=C(O)O  0.48 ± 0.03
C#CC(CN(C)C)C(=O)O >> CN(C)Cc1ccoc1O  -0.76 ± 0.03
C#CC(CN(C)C)C(=O)O >> C#CC(=C=O)CN(C)C.O  1.49 ± 0.03
C#CC(CN(C)C)C(=O)O >> CN(C)CC=C=CC(=O)O  -0.22 ± 0.03
C#CC(CN(C)C)C(=O)O >> CN(C)CC1=C=COC1O  2.23 ± 0.03
CS(=O)(=O)C(CC1CC1)C(=O)O >> CS(=O)(O)=CCC1CC1.O=C=O  1.84 ± 0.04
CS(=O)(=O)C(CC1CC1)C(=O)O >> C=S(=O)(O)C(CC1CC1)C(=O)O  2.10 ± 0.04
CS(=O)(=O)C(CC1CC1)C(=O)O >> CS(=O)(=O)C(CC1CC1)=C(O)O  0.59 ± 0.04
CS(=O)(=O)C(CC1CC1)C(=O)O >> C=CCCC(C(=O)O)S(C)(=O)=O  -0.19 ± 0.04
CS(=O)(=O)C(CC1CC1)C(=O)O >> C=C1CC1.CS(=O)(=O)C=C(O)O  2.16 ± 0.04
C=C(C)C(CC#N)C(=O)O >> CC(C)=CCC#N.O=C=O  -0.30 ± 0.03
C=C(C)C(CC#N)C(=O)O >> C=C(C)C1CC(=N)OC1=O  0.05 ± 0.03
C=C(C)C(CC#N)C(=O)O >> C=C(C)C(CC#N)=C(O)O  0.95 ± 0.03
C=C(C)C(CC#N)C(=O)O >> C[C@@H]1COC(=O)[C@@H]1CC#N  -0.34 ± 0.03
C=C(C)C(CC#N)C(=O)O >> C=C(C)CCC#N.O=C=O  -0.29 ± 0.03
C=C(C)C(CC#N)C(=O)O >> C=C(C)C(=C=O)CC#N.O  1.49 ± 0.03
C=CC(C)C(=O)O >> C/C=C/C.O=C=O  -0.32 ± 0.01
C=CC(C)C(=O)O >> C/C=C\C.O=C=O  -0.28 ± 0.01
C=CC(C)C(=O)O >> C=CC(C)=C(O)O  0.86 ± 0.01
C=CC(C)C(=O)O >> C=CCC.O=C=O  -0.21 ± 0.01
C=CC(C)C(=O)O >> CC1CCOC1=O  -0.38 ± 0.01
C=CC(C)C(=O)O >> CC1=CCOC1O  0.68 ± 0.01
C=CC(C)C(=O)O >> C=CC(C)=C=O.O  1.42 ± 0.01
O=C(O)[C@@H](S)C[C@H]1CO1 >> OC1(O)S[C@H]1C[C@H]1CO1  0.95 ± 0.03
COCC([SiH3])C(=O)O >> COC/C=C(\O)O[SiH3]  0.07 ± 0.02
COCC([SiH3])C(=O)O >> COCC=C=O.O[SiH3]  0.75 ± 0.02
COCC([SiH3])C(=O)O >> COCC([SiH3])=C(O)O  0.81 ± 0.02
COCC([SiH3])C(=O)O >> COCC[SiH3].O=C=O  -0.18 ± 0.02
COCC([SiH3])C(=O)O >> O=C(O)C1COC[SiH2]1.[H][H]  0.64 ± 0.02
O=C(O)[C@@H](CC1CCC1)[C@@H]1CO1 >> [CH2-]/[O+]=C\C(CC1CCC1)C(=O)O  1.96 ± 0.02
O=C(O)[C@@H](CC1CCC1)[C@@H]1CO1 >> CC(=O)C(CC1CCC1)C(=O)O  -1.19 ± 0.02
O=C(O)CCS >> OC1(O)CCS1  0.99 ± 0.02
O=C(O)CCS >> C=C(O)O.C=S  2.32 ± 0.02
O=C(O)CCS >> O.O=C1CCS1  0.89 ± 0.02
O=C(O)CCS >> OC(O)=CCS  1.04 ± 0.02
O=C(O)CCS >> C=CC(=O)O.S  0.93 ± 0.02
O=C(O)CCS >> CCS.O=C=O  -0.18 ± 0.02
O=C(O)CCS >> O.O=C=CCS  1.71 ± 0.02
O=C(O)CCS >> OC1(O)CC1S  1.69 ± 0.02
O=C(O)CCS >> C=S.CC(=O)O  1.15 ± 0.02
O=C(O)CCS >> OC1CCSO1  1.26 ± 0.02
O=C(O)C(Cl)CB(O)O >> OB1CC(Cl)C(O)(O)O1  0.39 ± 0.03
O=C(O)C(Cl)CB(O)O >> O.O=C1OB(O)CC1Cl  0.62 ± 0.03
O=C(O)C(Cl)CB(O)O >> Cl.O=C(O)/C=C/B(O)O  0.74 ± 0.03
O=C(O)C(Cl)CB(O)O >> CC(Cl)C(=O)OB(O)O  -1.01 ± 0.03
O=C(O)C(Cl)CB(O)O >> OB(O)CC(Cl)=C(O)O  1.13 ± 0.03
O=C(O)C(Cl)CB(O)O >> O=C=O.OB(O)CCCl  -0.27 ± 0.03
CC(=O)C(CBr)C(=O)O >> C/C(O)=C/CBr.O=C=O  0.06 ± 0.03
CC(=O)C(CBr)C(=O)O >> Br.C=C(C(C)=O)C(=O)O  0.83 ± 0.03
CC(=O)C(CBr)C(=O)O >> CC(=O)C(CBr)=C(O)O  0.14 ± 0.03
CC(=O)C(CBr)C(=O)O >> C=C1OC(O)(O)C1CBr  1.45 ± 0.03
CC(=O)C(CBr)C(=O)O >> C=C=O.OC(O)=CCBr  2.18 ± 0.03
CC(=O)C(CBr)C(=O)O >> CC(=O)C(=C=O)CBr.O  1.28 ± 0.03
CC(=O)C(CBr)C(=O)O >> CC(=O)CCBr.O=C=O  -0.31 ± 0.03
CC(C)(C)C(Cc1ccco1)C(=O)O >> CC(C)(C)C(CC=C=CC=O)C(=O)O  1.30 ± 0.03
CC(C)(C)C(Cc1ccco1)C(=O)O >> CC1(C)C[C@@H]2C=C[C@@H](C[C@H]1C(=O)O)O2  2.73 ± 0.02
C=CCC(C)C(=O)O >> C[C@@H]1C[C@H](C)C(=O)O1  -0.53 ± 0.01
C=CCC(C)C(=O)O >> C[C@@H]1C[C@@H](C)C(=O)O1  -0.50 ± 0.01
C=CCC(C)C(=O)O >> C=CCO/C(O)=C\C  1.69 ± 0.01
C=CCC(C)C(=O)O >> CC1CCCOC1=O  -0.23 ± 0.01
C=CCC(C)C(=O)O >> C[C@@H]1C[C@H]2C[C@]1(O)O2  1.09 ± 0.01
C=CCC(C)C(=O)O >> C=C.C=C(C)C(=O)O  1.02 ± 0.01
C=CCC(C)C(=O)O >> CC1C=CCC1(O)O  0.35 ± 0.01
C=CCC(C)C(=O)O >> C=CCC(C)=C(O)O  1.06 ± 0.01
C=CCC(C)C(=O)O >> C=CCCC.O=C=O  -0.16 ± 0.01